Substituent effects on [R]CC(O)=[OH+] ([1,3] hydrogen shift), calculated (electronic energies, gas phase; lowest routes found; from a machine-learned potential, ±0.5 kcal/mol)

R = chloro: OC(=[OH+])CCl → O=C([OH2+])CCl

| R | barrier (kcal/mol) | reaction energy (kcal/mol) |
|---|---|---|
| chloromethyl | 39 | 20 |
| cyanomethyl | 49 | 18 |
| fluoromethyl | 51 | 20 |
| methoxycarbonyl | 52 | 21 |
| chloro | 54 | 23 |
| ethynyl | 54 | 22 |
| fluoro | 54 | 22 |